Calculated relative energies of isomers, kcal/mol (gas phase, no zero-point energy; best shapes found; ±0.5 kcal/mol)

| isomer | energy |
|---|---|
| CB/C=C(\C)C(=O)CC | 0.0 |
| CB/C=C(C)/C(O)=C/C | 8.4 |
| CBC1OC(CC)=C1C | 27.4 |

| isomer | energy |
|---|---|
| O=CC(=S)/C=C/F | 0.0 |
| O=CC(=S)/C=C\F | 2.0 |
| O=CC(S)=C=CF | 17.3 |
| O/C=C1\S\C1=C/F | 28.0 |
| O/C=C(/S)C#CF | 38.1 |
| OC1C(=S)/C1=C\F | 41.0 |